Easiest calculated reactions found for C=CC(=O)Cc1cccs1, by partner (electronic energies, gas phase; reactants and products apart; ±4 kJ/mol)

- formic acid → O=C(O)C/C=C(\O)Cc1cccs1 (barrier 173 kJ/mol, reaction energy -86 kJ/mol)
- imidazole → C=CC(O)(Cc1cccs1)n1ccnc1 (barrier 195 kJ/mol, reaction energy -41 kJ/mol)
- trimethylamine → CN(C)CC/C=C(\O)Cc1cccs1 (barrier 213 kJ/mol, reaction energy -56 kJ/mol)
- hydroxylamine → O=C(CCNO)Cc1cccs1 (barrier 140 kJ/mol, reaction energy -88 kJ/mol)
- vinyl alcohol → OC1CCC=C(Cc2cccs2)O1 (barrier 81 kJ/mol, reaction energy -137 kJ/mol)
- phosphoric acid → C=C/C(O)=C\c1cccs1.O=P(O)(O)O (barrier 75 kJ/mol, reaction energy 25 kJ/mol)